Computed reactions, easiest found (gas phase, electronic energies; reactants and products apart; closed-shell steps only)

From C/C=C\C#N.C=COC
1. C=C[C@H](C#N)[C@H](C)OC; reaction energy -18.4 ± 0.6 kcal/mol, activation energy 36.9 ± 0.7 kcal/mol
2. C=C[C@H](C#N)[C@@H](C)OC; reaction energy -17.9 ± 0.6 kcal/mol, activation energy 37.3 ± 0.7 kcal/mol
3. CO[C@H]1C[C@@H](C)[C@H]1C#N; reaction energy -18.2 ± 0.6 kcal/mol, activation energy 39.1 ± 2.1 kcal/mol
4. C=CC(C#N)CCOC; reaction energy -16.6 ± 0.6 kcal/mol, activation energy 41.4 ± 0.6 kcal/mol
5. CO[C@H]1CN=C=C[C@@H]1C; reaction energy 22.9 ± 0.7 kcal/mol, activation energy 47.2 ± 0.6 kcal/mol
6. CC=C=C=NC(C)OC; reaction energy 17.9 ± 0.6 kcal/mol, activation energy 49.0 ± 0.7 kcal/mol
7. CO[C@H]1CN=C=C[C@H]1C; reaction energy 25.2 ± 0.7 kcal/mol, activation energy 53.6 ± 0.6 kcal/mol
8. CC=C=C=NCCOC; reaction energy 25.0 ± 0.6 kcal/mol, activation energy 60.0 ± 0.7 kcal/mol
9. CC(C)C(C#N)CC=O; reaction energy -38.9 ± 0.6 kcal/mol, activation energy 72.4 ± 2.1 kcal/mol

* * *

From C=C(C)C=O.C=COC
1. COC1CCC(C)=CO1; reaction energy -30.7 ± 0.4 kcal/mol, activation energy 26.7 ± 0.4 kcal/mol
2. C=C(C=O)CC(C)OC; reaction energy -21.9 ± 0.4 kcal/mol, activation energy 39.5 ± 0.4 kcal/mol
3. COC(C)CC(C)=C=O; reaction energy -17.3 ± 0.4 kcal/mol, activation energy 48.8 ± 0.4 kcal/mol
4. CO[C@@H]1C[C@@](C)(C=O)C1; reaction energy -16.4 ± 0.4 kcal/mol, activation energy 61.0 ± 0.4 kcal/mol

* * *

From C/C=C\NC(C)=O.C=COC
1. CO[C@H](C)[C@@H](C)/C=N/C(C)=O; reaction energy -15.7 ± 0.8 kcal/mol, activation energy 37.3 ± 0.8 kcal/mol

* * *

From C=C(C)CO.C=COC
1. COC(C)C/C(C)=C\O; reaction energy -25.7 ± 0.4 kcal/mol, activation energy 39.1 ± 0.4 kcal/mol
2. COCCC/C(C)=C\O; reaction energy -25.4 ± 0.4 kcal/mol, activation energy 40.2 ± 0.4 kcal/mol
3. C=C(CO)CCCOC; reaction energy -18.1 ± 0.4 kcal/mol, activation energy 40.6 ± 0.4 kcal/mol
4. C=C(CO)CC(C)OC; reaction energy -23.2 ± 0.4 kcal/mol, activation energy 41.0 ± 0.4 kcal/mol
5. C=C(C)COCCOC; reaction energy -10.7 ± 0.4 kcal/mol, activation energy 63.8 ± 0.4 kcal/mol

* * *

From C=C/C=C/C.CN
1. CC/C=C\CNC; reaction energy -12.4 ± 0.5 kcal/mol, activation energy 38.0 ± 0.5 kcal/mol
2. C/C=C/CCNC; reaction energy -14.1 ± 0.5 kcal/mol, activation energy 48.7 ± 0.5 kcal/mol
3. CC/C=C\CCN; reaction energy -20.5 ± 0.5 kcal/mol, activation energy 54.2 ± 2.1 kcal/mol
4. C/C=C/C(C)NC; reaction energy -16.1 ± 0.5 kcal/mol, activation energy 59.0 ± 0.5 kcal/mol

* * *

From C/C=C\B(O)O.CN
1. C=CC.NCB(O)O; reaction energy -1.4 ± 0.6 kcal/mol, activation energy 61.9 ± 0.6 kcal/mol
2. C/C=C\B(O)OC.N; reaction energy 2.0 ± 0.6 kcal/mol, activation energy 79.0 ± 0.6 kcal/mol

* * *

From C=CC/C=C\C.CN
1. C/C=C\CCCNC; reaction energy -18.4 ± 0.6 kcal/mol, activation energy 51.3 ± 0.6 kcal/mol
2. C=CCCC(C)NC; reaction energy -19.0 ± 0.6 kcal/mol, activation energy 53.5 ± 0.6 kcal/mol

* * *

From C/C=C/OC(C)=O.CN
1. C/C=C/OC(C)(O)NC; reaction energy 0.6 ± 0.6 kcal/mol, activation energy 34.9 ± 0.6 kcal/mol
2. CNC(C)COC(C)=O; reaction energy -18.1 ± 0.6 kcal/mol, activation energy 49.8 ± 0.6 kcal/mol
3. CCC(NC)OC(C)=O; reaction energy -25.6 ± 0.6 kcal/mol, activation energy 49.8 ± 0.6 kcal/mol
4. C.C/C=C/OC(=O)NC; reaction energy -12.2 ± 0.6 kcal/mol, activation energy 75.6 ± 0.6 kcal/mol